Calculated reaction energies (gas phase, electronic energies; ±0.5 kcal/mol)

CBC1=C(C)CC1

| product | reaction energy (kcal/mol) |
|---|---|
| C=C(C)C(=C)BC | -3.5 |